Easiest reactions found, calculated (gas phase, no zero-point energy; reactants and products apart; closed-shell steps only; from a machine-learned potential)

reactant: C[Si](C)(C)/C=N/C(=O)CBr
product: C[Si]1(C)CC1/N=C(\O)CBr
barrier: 222 ± 3 kJ/mol
reaction energy: 98 ± 3 kJ/mol

reactant: C[Si](C)(C)/C=N/C(=O)CBr
product: C[Si](C)(C)/C=N/C(O)=C\Br
barrier: 269 ± 3 kJ/mol
reaction energy: 66 ± 3 kJ/mol

reactant: C[Si](C)(C)/C=N/C(=O)CBr
product: C[Si](C)(C)C#N.O=CCBr
barrier: 272 ± 3 kJ/mol
reaction energy: -3 ± 3 kJ/mol

reactant: C[Si](C)(C)/C=N/C(=O)CBr
product: Br.C=C=O.C[Si](C)(C)C#N
barrier: 276 ± 3 kJ/mol
reaction energy: 61 ± 3 kJ/mol

* * *

reactant: CC[C@](O)(OC=O)[C@@H]1C[C@@H]1C
product: CCC(=O)[C@@H]1C[C@@H]1C.O=CO
barrier: 66 ± 2 kJ/mol
reaction energy: 19 ± 2 kJ/mol

reactant: CC[C@](O)(OC=O)[C@@H]1C[C@@H]1C
product: C/C=C(/O)[C@@H]1C[C@@H]1C.O=CO
barrier: 180 ± 2 kJ/mol
reaction energy: 83 ± 2 kJ/mol

reactant: CC[C@](O)(OC=O)[C@@H]1C[C@@H]1C
product: CC/C(O)=C1\CC1C.O=CO
barrier: 185 ± 2 kJ/mol
reaction energy: 115 ± 2 kJ/mol

reactant: CC[C@](O)(OC=O)[C@@H]1C[C@@H]1C
product: CCC(O)(C=C(C)C)OC=O
barrier: 320 ± 9 kJ/mol
reaction energy: -27 ± 2 kJ/mol

reactant: CC[C@](O)(OC=O)[C@@H]1C[C@@H]1C
product: CC.C[C@H]1C[C@H]1C(=O)OC=O
barrier: 387 ± 2 kJ/mol
reaction energy: 37 ± 2 kJ/mol

* * *

reactant: C=C1CCC1(N)C(C)C
product: C=CC.CC1=C(N)CC1
barrier: 258 ± 3 kJ/mol
reaction energy: 101 ± 3 kJ/mol

reactant: C=C1CCC1(N)C(C)C
product: CC(C)[C@]12CC[C@@]1(C)N2
barrier: 331 ± 3 kJ/mol
reaction energy: 29 ± 3 kJ/mol

reactant: C=C1CCC1(N)C(C)C
product: C=CCCC(=N)C(C)C
barrier: 364 ± 3 kJ/mol
reaction energy: -35 ± 3 kJ/mol

reactant: C=C1CCC1(N)C(C)C
product: C=C1CCC1=N.CCC
barrier: 436 ± 3 kJ/mol
reaction energy: 77 ± 3 kJ/mol

* * *

reactant: BO.OCCc1ccccc1
product: OBOCCc1ccccc1.[H][H]
barrier: 93 ± 3 kJ/mol
reaction energy: -120 ± 3 kJ/mol

reactant: BO.OCCc1ccccc1
product: OB[C@@H]1C=C[C@@H](CCO)C=C1
barrier: 197 ± 3 kJ/mol
reaction energy: 21 ± 3 kJ/mol

reactant: BO.OCCc1ccccc1
product: OBC1(CCO)C=CCC=C1
barrier: 203 ± 4 kJ/mol
reaction energy: 18 ± 3 kJ/mol

reactant: BO.OCCc1ccccc1
product: OBC1C=CCC=C1CCO
barrier: 205 ± 3 kJ/mol
reaction energy: 4 ± 3 kJ/mol

reactant: BO.OCCc1ccccc1
product: BOC1(CCO)C=CC=CC1
barrier: 270 ± 3 kJ/mol
reaction energy: 94 ± 3 kJ/mol

* * *

reactant: O=C(Cl)O[C@]12C[C@H]1N2
product: C=CC(=N)OC(=O)Cl
barrier: 112 ± 2 kJ/mol
reaction energy: -219 ± 2 kJ/mol

reactant: O=C(Cl)O[C@]12C[C@H]1N2
product: C=C(C=N)OC(=O)Cl
barrier: 145 ± 2 kJ/mol
reaction energy: -186 ± 2 kJ/mol

reactant: O=C(Cl)O[C@]12C[C@H]1N2
product: C1C2=NC12.O=C(O)Cl
barrier: 155 ± 3 kJ/mol
reaction energy: 104 ± 2 kJ/mol

reactant: O=C(Cl)O[C@]12C[C@H]1N2
product: O=C(Cl)NC1CC1=O
barrier: 168 ± 3 kJ/mol
reaction energy: -149 ± 2 kJ/mol

* * *

reactant: B.CC(C)c1ccccc1
product: BC1C=C(C(C)C)C=CC1
barrier: 49 ± 3 kJ/mol
reaction energy: -6 ± 3 kJ/mol

reactant: B.CC(C)c1ccccc1
product: B[C@@H]1C=C[C@@H](C(C)C)C=C1
barrier: 148 ± 3 kJ/mol
reaction energy: 8 ± 3 kJ/mol

reactant: B.CC(C)c1ccccc1
product: BC1C=CCC(C(C)C)=C1
barrier: 156 ± 3 kJ/mol
reaction energy: 0 ± 3 kJ/mol

* * *

reactant: C=CO[C@H]([SiH3])O[C@H](C)NC
product: C=COC[SiH2]OC(C)NC
barrier: 191 ± 3 kJ/mol
reaction energy: -158 ± 3 kJ/mol

reactant: C=CO[C@H]([SiH3])O[C@H](C)NC
product: C[C@H]1O[C@@H]([SiH3])OCCN1C
barrier: 266 ± 3 kJ/mol
reaction energy: -51 ± 3 kJ/mol

* * *

reactant: O=C(CC(F)F)/N=C\[N+](=O)[O-]
product: C#N.O=NOC(=O)CC(F)F
barrier: 164 ± 3 kJ/mol
reaction energy: -15 ± 3 kJ/mol

reactant: O=C(CC(F)F)/N=C\[N+](=O)[O-]
product: O=c1o[n+]([O-])cn1CC(F)F
barrier: 243 ± 4 kJ/mol
reaction energy: -46 ± 3 kJ/mol